Calculated reactions (gas phase, electronic energies; relative to separate molecules; closed-shell steps only; from a machine-learned potential)

**C=C=C[C@H]1[C@H](C)C[C@@H]1F**

| product | barrier (kcal/mol) |
|---|---|
| C#C/C=C/C(F)CCC | 70.9 ± 0.7 |
| C=C=C/C=C/C.C=CF | 71.0 ± 2.1 |

**C=C=C=C(C)/C=C/C**

| product | barrier (kcal/mol) |
|---|---|
| C=C=C1C(C)=CC1C | 35.0 ± 0.3 |
| CC1=CC(C)CC#C1 | 44.0 ± 0.3 |
| C=CC1=C(C)C1C=C | 61.0 ± 0.3 |

**C=NC1NN1.COC(O)C=O**

| product | barrier (kcal/mol) |
|---|---|
| CO[C@@H](O)[C@H](O)CN=C1NN1 | 40.1 ± 0.8 |
| COC(O)COCN=C1NN1 | 46.9 ± 0.8 |

**C[C@@H](O)C1=C([C@@H](C)Cl)CC1**

| product | barrier (kcal/mol) |
|---|---|
| C/C=C1\CC\C1=C(/C)O.Cl | 38.1 ± 0.7 |
| C/C=C1/CC=C1C(C)O.Cl | 49.4 ± 0.7 |
| C=CC1=C(C(C)O)CC1.Cl | 50.0 ± 0.7 |
| C=CC1=C(C(C)Cl)CC1.O | 74.1 ± 0.7 |
| C[C@@H]1CCC([C@@H](C)Cl)=C1O | 104.6 ± 0.7 |

**C=C(C)C1(F)CCPN1N**

| product | barrier (kcal/mol) |
|---|---|
| C=C(C)C1=CCPN1N.F | 35.6 ± 0.7 |
| CC(C)=C(F)CCPN=N | 56.5 ± 0.7 |

**CC1=C(N)S1.CCC#CCO**

| product | barrier (kcal/mol) |
|---|---|
| CCC(=C=CO)[C@@]1(N)S[C@@H]1C | 24.1 ± 0.8 |

**C/C(Cl)=N\C=N/O**

| product | barrier (kcal/mol) |
|---|---|
| C=C(Cl)/N=C\NO | 62.4 ± 0.5 |

**N/N=C1/CCO[SiH2]S1**

| product | barrier (kcal/mol) |
|---|---|
| NN=C=CCO[SiH2]S | 66.6 ± 0.6 |

**CC(Cl)(Cl)OC#N**

| product | barrier (kcal/mol) |
|---|---|
| C=C(Cl)Cl.N=C=O | 36.8 ± 0.5 |
| C=C(Cl)Cl.N#CO | 52.2 ± 0.5 |
| CC(=O)Cl.N#CCl | 59.2 ± 0.5 |
| C=C(Cl)OC#N.Cl | 59.9 ± 0.5 |

**O=CC/C=C/C=S**

| product | barrier (kcal/mol) |
|---|---|
| O=CCC1C=CS1 | 31.4 ± 0.5 |
| O=C/C=C/C=C\S | 52.2 ± 0.5 |
| O[C@@H]1C[C@@H]1C=C=S | 65.5 ± 0.5 |
| O=CCC=C=CS | 65.7 ± 0.5 |
| O=C1CC1/C=C\S | 68.2 ± 0.6 |

**C/C=C(\C=C/N)OC(N)(O)S**

| product | barrier (kcal/mol) |
|---|---|
| CCC(=O)/C=C\N.NC(O)=S | 21.4 ± 0.8 |
| C/C=C(\C=C/N)OC(=N)O.S | 32.5 ± 0.8 |
| CC/C(=C\C=N)OC(N)(O)S | 36.9 ± 0.8 |
| C/C=C(\C=C/N)OC(N)=S.O | 41.6 ± 0.8 |
| C/C=C(\C=C/N)OC(=N)S.O | 59.6 ± 0.8 |

**CC1(SS)CCNC1**

| product | barrier (kcal/mol) |
|---|---|
| C=C1CCNC1.SS | 59.7 ± 0.6 |
| CNCCC(C)=S=S | 67.7 ± 0.6 |
| CC(=S)CCNCS | 71.4 ± 0.6 |
| C[C@@]12CNC[C@@H]1S2.S | 73.4 ± 0.6 |
| C=NCCC(C)SS | 104.3 ± 0.6 |